Computed activation energies (gas phase, no zero-point energy; relative to separate molecules)

reaction, barrier (kJ/mol)
C=C1CN=C1C.PC(Cl)=C=CCl>>CC1=NCC1(C)/C(=C/Cl)C(=P)Cl  94 ± 4
C=CC(/N=C/C)=C(/C)N>>C/C=N/C(=C/C)C(C)=N  136 ± 3
C=CC(/N=C/C)=C(/C)N>>CC(=[NH2+])C1=CCC(C)[N-]1  228 ± 9
C=CC(/N=C/C)=C(/C)N>>C=C[C@@]1(/N=C/C)N[C@H]1C  309 ± 3
C=C(C)S[C@@]1(N)[SiH2][C@@H]1S>>C=C(C)S[SiH2]/C(N)=C\S  134 ± 3
C=C(C)S[C@@]1(N)[SiH2][C@@H]1S>>C=C(C)SC(=N)[SiH2][CH-][SH2+]  152 ± 3
C=C(CCO)C(O)Cl>>C=C(C=O)CCO.Cl  133 ± 2
C=C(CCO)C(O)Cl>>C=C(C)C(O)Cl.C=O  206 ± 2
C=C(CCO)C(O)Cl>>CC(Cl)(C=O)CCO  261 ± 3
C=C(CCO)C(O)Cl>>C[C@@]1([C@@H](O)Cl)CCO1  298 ± 2
C=C(CCO)C(O)Cl>>C=CC(=C)C(O)Cl.O  308 ± 2
C=C(CCO)C(O)Cl>>O[C@@H](Cl)[C@H]1CCOC1  312 ± 2